Isomers, calculated energies in kcal/mol (gas phase, electronic energies; best shapes found; machine-learned potential, ±0.6 kcal/mol)

| isomer | energy |
|---|---|
| CS(=O)(=O)CC=C=O | 0.0 |
| CS(=O)(=O)C1C=C1O | 38.7 |
| CS(=O)(O)=CC=C=O | 44.9 |
| CS(=O)(=O)/C=C/[C]O | 52.7 |
| CS(=O)(=O)/C=C\[C]O | 56.2 |
| C=S(=O)(O)C1C=C1O | 84.9 |

---

| isomer | energy |
|---|---|
| C=C(C)C(C)([SiH2]Br)C(C)(C)N | 0.0 |
| C[SiH2][C@]1(Br)[C@H](C)CNC1(C)C | 11.9 |
| C=C(C)C(Br)([SiH2]C)C(C)(C)N | 24.3 |

---

| isomer | energy |
|---|---|
| CN1C(=O)CCCC1Cl | 0.0 |
| C=CC(=O)N(C)C(C)Cl | 23.5 |
| CC(Cl)N(C)C1=CCO1 | 58.4 |

---

| isomer | energy |
|---|---|
| C=N[Si](C)(O)O | 0.0 |
| CN1O[Si]1(C)O | 61.3 |
| CN1[OH+][Si]1(C)[O-] | 91.4 |

---

| isomer | energy |
|---|---|
| CCS(=O)(=O)SCC(F)F | 0.0 |
| CS(=O)(=O)CSCC(F)F | 3.7 |
| CS(=O)(O)=CSCC(F)F | 43.7 |
| C=S(=O)(O)CSCC(F)F | 49.9 |
| CS(=O)(C[S-])=[O+]CC(F)F | 57.6 |
| CS1(=O)(O)CSC1C(F)F | 70.6 |

---

| isomer | energy |
|---|---|
| CC(=O)C/C(C)=N\O | 0.0 |
| C=C(O)C/C(C)=N\O | 9.6 |
| C[C@]1(N=O)C[C@]1(C)O | 35.5 |